Isomers, calculated energies in kcal/mol (gas phase, no zero-point energy; best shapes found)

| isomer | energy |
|---|---|
| CC(C=S)/C=C\N | 0.0 |
| C[C@H]1[C@H](S)[C@@H]1C=N | 7.3 ± 0.5 |
| C[C@H]1[C@@H](S)[C@H]1C=N | 9.2 ± 0.5 |

| isomer | energy |
|---|---|
| C#CC(=O)OSC | 0.0 |
| C=C1C(=O)O[S+]1[CH2-] | 0.2 ± 0.5 |
| CSOC=C=C=O | 9.0 ± 0.5 |
| C#CC(=O)O[SH+][CH2-] | 30.4 ± 0.5 |

| isomer | energy |
|---|---|
| C/C(N)=C/N=C/N | 0.0 |
| CC(N)(C=N)C=N | 11.6 ± 0.5 |
| [C-]#[N+][C@@H](N)[C@@H](C)N | 15.9 ± 0.5 |
| C[C@]1(N)C=N[C@H]1N | 22.1 ± 0.5 |
| C[C@]12N[C@H]1N[C@H]2N | 38.3 ± 0.5 |

| isomer | energy |
|---|---|
| Cc1c[nH+]cc([O-])c1O | 0.0 |
| C=C1[C@H]2[C@@H](N)C(=O)[C@@]12O | 62.4 ± 0.7 |
| CC1=CC1(O)C(=O)C=N | 63.6 ± 0.6 |

| isomer | energy |
|---|---|
| CS[C@](C)(N)[C@@H]1N[C@@]1(C)Br | 0.0 |
| CSC(C)(N)/C=C(\C)NBr | 10.6 ± 0.7 |
| CS[C@](C)([NH3+])[C-]1N[C@@]1(C)Br | 52.5 ± 0.7 |

| isomer | energy |
|---|---|
| N=C1CC(OC(F)=S)=C=N1 | 0.0 |
| FC(=S)OC#C/N=C1\CN1 | 12.1 ± 2.1 |
| FC(=S)OC#CNC1=NC1 | 12.2 ± 2.1 |
| FC(=S)OC=C=NC1=CN1 | 30.0 ± 2.1 |

| isomer | energy |
|---|---|
| C=NC/C=C(/CC)C(C)Cl | 0.0 |
| C/C=C(/CC)C1(Cl)CN1C | 11.0 ± 0.7 |
| CC/C(=C1\CN1C)C(C)Cl | 16.8 ± 0.7 |
| [CH2-][N+]1=C([C@H](CC)[C@@H](C)Cl)C1 | 50.6 ± 0.7 |

| isomer | energy |
|---|---|
| CN1C(=N)C[C@H](CF)[C@@]1(C)O | 0.0 |
| CC(=O)N(C)C(=N)CCCF | 2.6 ± 0.8 |
| CNC(=N)CC(CF)C(C)=O | 6.2 ± 0.8 |
| C/N=C(\N)CC(CF)C(C)=O | 6.3 ± 0.8 |
| CNC(=N)C/C(CF)=C(\C)O | 16.9 ± 0.8 |

| isomer | energy |
|---|---|
| C/N=C(\C)C(C)C(=O)O | 0.0 |
| CN[C@]1(C)C[C@@H]1C(=O)O | 11.7 ± 0.6 |
| CO/C(O)=C\CC(C)=N | 32.9 ± 0.6 |
| CNC1(C)CC1=C(O)O | 52.1 ± 0.6 |

| isomer | energy |
|---|---|
| C=C1C=NNC(N)O1 | 0.0 |
| C=C(O)C1NC=NN1 | 2.3 ± 0.6 |
| C=C(O)C1N=CNN1 | 6.4 ± 0.6 |
| C=C1OC=NNC1N | 6.6 ± 0.6 |
| C=C1OC=NC1NN | 9.4 ± 0.6 |
| C=C1O[C@H]2NN[C@@H]1N2 | 13.5 ± 0.6 |
| C[C@]12O[C@@H]3N[C@H]1N2N3 | 15.2 ± 0.6 |
| C=C([O-])C1NNC=[NH+]1 | 35.2 ± 0.6 |